Easiest reactions found, calculated (gas phase, electronic energies; products apart; closed-shell steps only; ±0.6 kcal/mol)

C[C@H](Br)[C@](C)(Cl)CBr
→ Br.C=CC(C)(Cl)CBr: ΔE = 23 kcal/mol, barrier 57 kcal/mol  (loss of hydrogen bromide)
→ C/C(Br)=C(\C)CBr.Cl: ΔE = 18 kcal/mol, barrier 59 kcal/mol  (loss of hydrogen chloride)
→ C=C(CBr)C(C)Br.Cl: ΔE = 18 kcal/mol, barrier 59 kcal/mol  (loss of hydrogen chloride)
→ C/C(=C/Br)C(C)Br.Cl: ΔE = 19 kcal/mol, barrier 60 kcal/mol  (loss of hydrogen chloride)
→ CC(Cl)(CBr)CCBr: ΔE = 0 kcal/mol, barrier 72 kcal/mol
→ CC(C)(CBr)C(Cl)Br: ΔE = 4 kcal/mol, barrier 78 kcal/mol
→ CC[C@@](Cl)(Br)[C@H](C)Br: ΔE = 3 kcal/mol, barrier 80 kcal/mol